Calculated barriers (electronic energies, gas phase; relative to separate molecules; closed-shell steps only; from a machine-learned potential)

CC(=O)OCBr.O=CO

| product | barrier (kcal/mol) |
|---|---|
| CC(O)(OC=O)OCBr | 42 ± 1 |

COC(C=O)SCCN

| product | barrier (kcal/mol) |
|---|---|
| COCC(=O)SCCN | 59 ± 1 |
| C=O.NCCS/C=C\O | 64 ± 1 |
| CO[C]C(O)SCCN | 74 ± 1 |
| CC=N.COC(S)C=O | 77 ± 1 |
| C=N.COC(C=O)SC | 81 ± 2 |

C=CN(C)C.CN(C)CBr

| product | barrier (kcal/mol) |
|---|---|
| C=NC.CCC(Br)N(C)C | 88 ± 1 |

COC[C@]1(N)O[C@@H]1O

| product | barrier (kcal/mol) |
|---|---|
| COCC(=N)C(O)O | 21 ± 1 |
| COCC(N)(O)C=O | 23 ± 1 |
| CO/C=C(\N)C(O)O | 37 ± 1 |
| CO/C=C(/N)C(O)O | 45 ± 1 |
| COCC(N)=O.[CH]O | 46 ± 1 |
| COCC(N)(O)[C]O | 60 ± 1 |
| COC[C-]([NH3+])OC=O | 68 ± 2 |